Computed reactions and barriers (gas phase, no zero-point energy; products apart; machine-learned potential)

COCC(O)(C#N)C[NH:1]C(C)=[O:2] → COCC(O)(C#N)C/[N:1]=C(\C)[OH:2] ([1,3] hydrogen shift): broken N1–H3; formed O2–H3; ΔE +14.7 ± 0.8 kcal/mol, barrier 49.7 ± 0.8 kcal/mol

COC[C:1](O)(C#[N:2])[CH2:3][NH:4]C(C)=O → CC(=O)[N:4]=[CH2:3].COC[C:1](O)=C=[NH:2] (fragmentation): broken C1–C3, N4–H5; formed N2–H5; ΔE +67.8 ± 0.8 kcal/mol, barrier 70.4 ± 0.8 kcal/mol

COCC(O)(C#N)C[NH:1][C:2](=O)[CH3:3] → COCC(O)(C#N)C[NH2:1].O=[C:2]=[CH2:3] (loss of ketene): broken N1–C2, C3–H4; formed N1–H4; ΔE +44.1 ± 0.8 kcal/mol, barrier 84.4 ± 0.8 kcal/mol

COCC(O)(C#[N:1])CNC(=O)[CH3:2] → COCC(O)(C#[NH+:1])CNC([O-])=[CH2:2] ([1,7] hydrogen shift): broken C2–H3; formed N1–H3; ΔE +87.9 ± 2.2 kcal/mol, barrier 94.6 ± 2.2 kcal/mol

COC[C:1](O)(C#N)[CH2:2][NH:3]C(C)=O → CC(=O)[N:3]=[CH2:2].COC[CH:1](O)C#N (fragmentation): broken C1–C2, N3–H4; formed C1–H4; ΔE +39.2 ± 0.8 kcal/mol, barrier 103.0 ± 0.8 kcal/mol

CO[CH2:3][C:1](C#N)(CNC(C)=O)[OH:2] → CC(=O)NC[C:1](C#N)=[O:2].CO[CH3:3] (fragmentation): broken C1–C3, O2–H4; formed C3–H4; ΔE +23.9 ± 0.8 kcal/mol, barrier 108.9 ± 0.8 kcal/mol